Computed reactions and their energies (gas phase, no zero-point energy; reactants and products apart; closed-shell steps only; from a machine-learned potential)

product, reaction energy (kcal/mol)

Start: CCCCC=O.C[C@H]1N[C@@]1(F)Br
CCCC[C@@H](O)N1[C@H](C)[C@]1(F)Br	-13 ± 1

---

Start: CO[C@H](C)O[C@H](C)CN
C=CCN.COC(C)O	18 ± 1
CC=O.COC(C)CN	13 ± 1
COC(C)O[C-](C)C[NH3+]	65 ± 1
C=N.CCOC(C)OC	26 ± 1

---

Start: CC[C@](N)(F)[C@](C)(SC)SN
CCC(=N)C(C)(SC)SN.F	14 ± 1
CC[C@](N)(F)[C@@](C)(N)SSC	-12 ± 1
CCC(=N)F.CSC(C)SN	15 ± 1

---

Start: C/C=C/C(=O)C(=O)C1CC1
C/C=C/C(=O)C(=O)/C=C/C	-7 ± 1
C=C/C=C(\O)C(=O)/C=C/C	-6 ± 1
C=C/C=C(\O)C(=O)C1CC1	1 ± 1
C/C=C/C(=O)C(O)=C1CC1	22 ± 1

---

Start: C=CSC(O)S.CC=C=C(F)S
C/C=C(\C(F)=S)[C@H](C)S[C@H](O)S	-49 ± 1
C=CS[C@H](S)O[C@@H](C)/C=C(\F)S	-30 ± 1
CC=C=C(F)SCCSC(O)S	-24 ± 1

---

Start: C/C(F)=C1/O[C@H](N)C[C@@H]1[SiH3]
C[C@@H](F)C(=O)[C@@H]([SiH3])CC=N	-5 ± 1
C/C(F)=C(/O)C([SiH3])CC=N	9 ± 1
C/C(F)=C(/O)C([SiH3])/C=C/N	10 ± 1
C[C@@H](F)C(=O)[C@@H]([SiH3])/C=C/N	-2 ± 1
CC(F)=C=C([SiH3])CC(N)O	22 ± 1

---

Start: [O-]/C(Cl)=C1/CCC#[N+]1
C=C=NC(=C)C(=O)Cl	-39 ± 2
O=C(Cl)C1=NC=CC1	-68 ± 2

---

Start: C/C=N/SC.NC1CNPC1
CSN[C@H](C)N1C[C@H](N)CP1	-12 ± 1
CCN(SC)P1CC(N)CN1	-28 ± 1